Easiest reactions found, calculated (gas phase, no zero-point energy; products apart; closed-shell steps only; ±2 kJ/mol)

{"reactant": "C=CC1=CC/C1=C/N", "reactions_kj_mol": [{"product": "C=CC(=C=CN)C=C", "reaction_energy": 32, "barrier": 172, "type": "ring opening"}, {"product": "C=CC1=CCC1[C]N", "reaction_energy": 134, "barrier": 264, "type": "[1,2] hydrogen shift"}, {"product": "C=CC1=C(C=N)CC1", "reaction_energy": -34, "barrier": 288, "type": "[1,5] hydrogen shift"}, {"product": "C=CC1=C(CN)C=C1", "reaction_energy": 140, "barrier": 325, "type": "[1,5] hydrogen shift"}]}

{"reactant": "CB1C2=C1CSC2", "reactions_kj_mol": [{"product": "C/B=C1/C=CSC1", "reaction_energy": 41, "barrier": 238}, {"product": "CB=C1C=CSC1", "reaction_energy": 41, "barrier": 239}, {"product": "CB1C#CCSC1", "reaction_energy": 72, "barrier": 279}, {"product": "CB1C2=CSC=C12.[H][H]", "reaction_energy": 123, "barrier": 289, "type": "loss of hydrogen"}, {"product": "C=BC1=CCSC1", "reaction_energy": 40, "barrier": 302}]}